Lowest calculated barriers found (gas phase, no zero-point energy; reactants and products apart; closed-shell steps only)

Start: OC1CCCC=N1

| product | barrier (eV) | reaction energy (eV) | kind |
|---|---|---|---|
| N=CCCCC=O | 1.88 ± 0.02 | 0.41 ± 0.02 |  |
| C1=CN=CCC1.O | 2.54 ± 0.02 | 0.68 ± 0.02 | loss of water |
| CCC/C=N\C=O | 3.83 ± 0.02 | 0.34 ± 0.02 |  |
| [C-]#[N+]C(O)CCC | 3.91 ± 0.02 | 0.87 ± 0.02 |  |

Start: CONC1=CC1

| product | barrier (eV) | reaction energy (eV) | kind |
|---|---|---|---|
| C=O.N=C1CC1 | 1.32 ± 0.03 | -1.69 ± 0.02 | loss of formaldehyde |
| CC=C=NOC | 2.96 ± 0.03 | -1.33 ± 0.02 |  |

Start: CC[C@@](C)(ON)[C@](C)(Br)C=O

| product | barrier (eV) | reaction energy (eV) | kind |
|---|---|---|---|
| CC[C@@]1(C)ON[C@@H](O)[C@@]1(C)Br | 1.40 ± 0.03 | -0.42 ± 0.03 |  |
| Br.C=C(C=O)C(C)(CC)ON | 2.24 ± 0.03 | 0.82 ± 0.04 | loss of hydrogen bromide |
| CC[C@@](C)(ONC=O)[C@H](C)Br | 4.04 ± 0.03 | -0.55 ± 0.03 |  |

Start: CCC1(N)NO1.NCC(F)ON

| product | barrier (eV) | reaction energy (eV) | kind |
|---|---|---|---|
| CCC(N)(N)O.N=CC(F)ON | 2.12 ± 0.09 | -1.84 ± 0.04 |  |

Start: C=CC(=O)CC(=N)C(C)C

| product | barrier (eV) | reaction energy (eV) | kind |
|---|---|---|---|
| CC(C)C1=[NH+]CC=C([O-])C1 | 1.98 ± 0.03 | 1.00 ± 0.03 | ring closure (ring of 6) |
| C=C=C(O)CC(=N)C(C)C | 3.22 ± 0.03 | 1.06 ± 0.03 | [1,3] hydrogen shift |
| CC(C)C1=NCCC(=O)C1 | 3.49 ± 0.03 | -0.63 ± 0.03 |  |
| CC(C)C1=NC(C)C(=O)C1 | 3.64 ± 0.03 | -0.73 ± 0.03 |  |

Start: CC(S)N(C)CN

| product | barrier (eV) | reaction energy (eV) | kind |
|---|---|---|---|
| CC([S-])[NH+](C)CN | 1.33 ± 0.02 | 0.77 ± 0.02 | [1,3] hydrogen shift |
| C=N.CNC(C)S | 2.46 ± 0.02 | 0.93 ± 0.02 |  |
| C=CS.CNCN | 3.08 ± 0.02 | 1.02 ± 0.02 |  |
| C=NC(C)S.CN | 3.40 ± 0.09 | 0.83 ± 0.02 | loss of methylamine |
| C.CN(C=S)CN | 3.52 ± 0.02 | 0.02 ± 0.02 | loss of methane |
| CCN(C)CNS | 4.19 ± 0.02 | 0.57 ± 0.02 |  |